Calculated reaction energies (electronic energies, gas phase; reactants and products apart; closed-shell steps only; from a machine-learned potential)

reaction, reaction energy (kcal/mol)
CP(C)[SiH2]COC(F)(F)F>>C[SiH](OC(F)(F)F)P(C)C,-47.8 ± 0.7
CP(C)[SiH2]COC(F)(F)F>>C=[SiH]P(C)C.OC(F)(F)F,27.5 ± 0.7
C=C1C[Si]1(C)[BH2-]S/C(C=O)=[NH+]/C>>C=C1C[Si]1(C)BS/C(=C\O)NC,-8.1 ± 0.8
C=C(F)CBr.CNN(C)C=S>>CNN(C)C(S)C/C(F)=C\Br,1.0 ± 0.8
C=C(F)CBr.CNN(C)C=S>>CN(C=S)N(C)C(C)(F)CBr,-22.6 ± 0.8
C=C(F)CBr.CNN(C)C=S>>C/N=C/SC(F)(CBr)CNC,-26.8 ± 0.8
C=C(C)C(P)=C=C(C)C>>C=C(C)C(=P)C=C(C)C,-11.0 ± 0.6
C=C(C)C(P)=C=C(C)C>>CC(C)=C1PC1=C(C)C,-0.8 ± 0.6
C=C(C)C(P)=C=C(C)C>>C=C(C)C1=[PH]=C1C(C)C,-1.0 ± 0.6
C=C=C1OCCC1N>>CC#COCCC=N,20.7 ± 0.6
C=C=C1OCCC1N>>C#CC1=CCCO1.N,13.7 ± 0.6
C=C=C1OCCC1N>>C=C=C1C=CCO1.N,12.3 ± 0.6
C=C=C1OCCC1N>>C=C=COCCC=N,14.6 ± 0.6
C=C=C1OCCC1N>>C=C=C(C=N)OCC,7.7 ± 0.6
Cc1ccc([SiH2]CC(N)=O)cc1>>Cc1ccc([SiH2]CC(=N)O)cc1,12.3 ± 0.8
Cc1ccc([SiH2]CC(N)=O)cc1>>CC1=CCC2(C=C1)NC(=O)C[SiH2]2,26.4 ± 0.8
NCC1=CCNCC1>>C=C/C(=C\CN)CN,14.6 ± 0.6
NCC1=CCNCC1>>C=NCCC(=C)CN,17.6 ± 0.6
NCC1=CCNCC1>>C=C1C=CNCC1.N,3.8 ± 0.6
CC1C/C1=N\C(N)=C=O>>CC1C#[N+]C(N)=C([O-])C1,-12.6 ± 2.1
CC1C/C1=N\C(N)=C=O>>CC1C=C1/N=C(/N)C=O,-6.6 ± 0.7
CC1C/C1=N\C(N)=C=O>>CC1C/C1=N\C([O-])=C=[NH2+],12.0 ± 0.6
CC1C/C1=N\C(N)=C=O>>N/C(C=O)=N/[C@]12C[C@H]1C2,-10.0 ± 0.7